Calculated barriers (gas phase, electronic energies; ±2 kJ/mol)

**CO/C=C\OC(C)N**

| product | barrier (kJ/mol) | kind |
|---|---|---|
| CC=N.COCC=O | 152 |  |
| C=CN.COCC=O | 172 |  |

**C=NOC(C)(F)NC**

| product | barrier (kJ/mol) | kind |
|---|---|---|
| C=NO/C(C)=N/C.F | 143 | loss of hydrogen fluoride |
| C/N=C(\C)F.CN=O | 219 |  |
| C/N=C(/C)F.CN=O | 223 |  |
| C#N.CNC(C)(O)F | 239 | loss of hydrogen cyanide |
| CN1CNOC1(C)F | 243 |  |
| C=C(F)NC.CN=O | 296 |  |